Lowest calculated barriers found (electronic energies, gas phase; products apart; ±0.3 kcal/mol)

**CCC=C=COC**

| product | barrier (kcal/mol) | reaction energy (kcal/mol) | kind |
|---|---|---|---|
| C#CCCC.C=O | 53.2 | 11.5 | loss of formaldehyde |
| C#CCOC.C=C | 63.0 | 31.9 | loss of ethylene |
| CC/C=C(/C)C=O | 68.5 | -35.4 | [1,3] shift of a group |
| C#C/C=C\C.CO | 73.1 | 15.1 | loss of methanol |
| CCC1C=COC1 | 102.7 | -31.4 |  |